Isomers by computed energy, kcal/mol (gas phase, electronic energies; best shapes found)

O=CCC(=S)NCF  0.0
C=C(S)N(C=O)CF  4.9 ± 0.6
C=C(NCF)SC=O  8.7 ± 0.6
OC1C/C(=N\CF)S1  11.9 ± 0.6

O=NOC1NC(=O)NC1=O  0.0
O=C1NC(=O)C([N+](=O)[O-])N1  2.6 ± 0.7
O=C1NC(=O)/C(=[N+](/[O-])O)N1  8.6 ± 0.7
N=CC(=O)NC(=O)ON=O  20.3 ± 0.7

CC(=O)NCCC#N  0.0
CC(=O)NC(C)C#N  3.1 ± 0.6
C/C(O)=N\CCC#N  13.9 ± 0.6
CC(=N)OCCC#N  16.9 ± 0.6
C=C(O)NCCC#N  26.4 ± 0.6
CC1(O)N=C=CCN1  64.0 ± 0.6

C=C/C(C#N)=C1/OCC1Br  0.0
N#CC1=CC[C@@]12OC[C@@H]2Br  10.7 ± 0.7
N#CC1=C(C(Br)CO)C=C1  34.4 ± 0.7
N#CC1=C(OCCBr)C=C1  37.8 ± 0.7

CCCCC(=O)SC  0.0
CCC[C@@H]1S[C@@]1(C)O  14.3 ± 0.6
CCC/C=C(/O)SC  20.5 ± 0.6

CN1C(=N)CCC1=O  0.0
CNC(=O)CCC#N  9.7 ± 0.6
C/N=C1/CCC(=N)O1  23.6 ± 0.6
C/N=C(/O)CCC#N  24.4 ± 0.6
CN/C(O)=C\CC#N  35.7 ± 0.6
CNC(=O)CC=C=N  36.4 ± 0.6

CN(C)CC(=O)NCCN  0.0
CN(C)CC1(O)NCCN1  11.2 ± 0.7
CN(C)C/C(O)=N\CCN  16.5 ± 0.7
CN(C)/C=C(\[O-])[NH2+]CCN  43.9 ± 0.7
CN(C)CC(=O)N[CH-]C[NH3+]  51.7 ± 0.7

BrC1CC=C=CC1  0.0
BrC1C=C=CCC1  0.1 ± 0.5
BrCC1C=C=CC1  25.0 ± 2.1

CC(=C=S)C=C(C)C  0.0
C=C(C)CC(C)=C=S  3.6 ± 0.6
C=C=C(S)C=C(C)C  14.0 ± 0.6
C=C=C(S)CC(=C)C  16.2 ± 0.6
C=C(C)C1C(C)=C1S  27.0 ± 0.6

C/C=C(/C)CCC=C=O  0.0
C/C=C(\C)CCC=C=O  0.4 ± 0.4
C=C[C@@]1(C)CC[C@H]1C=O  4.9 ± 0.4
C=CC(=C)CC/C=C/O  8.0 ± 0.4
C=CC1(C)CC/C1=C/O  13.1 ± 0.4
C=C=C(C)CC/C=C/O  20.6 ± 0.4
C/C1=C/CO/C=C/CC1  22.4 ± 0.4